Isomers by computed energy, kcal/mol (electronic energies, gas phase; best shapes found; machine-learned potential, ±0.6 kcal/mol)

C[C@@H]1CC[C@@H](CN)S1  0.0
C[C@@H]1CC[C@H](S)CN1  2.2
CC(S)CC/C=C/N  16.4
C/C=C/CC(S)CN  19.1
CC(S)C/C=C/CN  19.9
C=CCCC(S)CN  20.8

---

CC(C)=C(C)C[SiH2]F  0.0
CC1(F)C[SiH2]C1(C)C  44.5
C=C(F)C[SiH2]C(C)C  46.1

---

O=[N+]([O-])C1C=CNC=C1  0.0
O=NOC1C=CC=CN1  0.7
O=NOC1C=CNC=C1  1.6

---

O=C=CCN(O)CNS  0.0
O=C=CC[NH+]([O-])CNS  12.0
OC#CCN(O)CNS  29.6